[R]C=CC=O with hydrogen bromide (addition): calculated barriers for 6 substituents R (gas phase, no zero-point energy; relative to separate molecules; lowest routes found; ±2 kJ/mol)

R = 2-furyl: Br.O=C/C=C/c1ccco1 → O=CCC(Br)c1ccco1

barrier, reaction energy (kJ/mol)
2-furyl: 123, -51
isopropyl: 141, -69
isopropenyl: 147, -51
4-pyridyl: 151, -60
chloromethyl: 160, -73
bromo: 166, -65